Easiest reactions found, calculated (gas phase, electronic energies; products apart; closed-shell steps only)

Start: CS(=O)CSCCl
→ C[S+](O)[CH-]SCCl: activation energy 46.5 ± 0.5 kcal/mol, ΔE +23.2 ± 0.5 kcal/mol  ([1,3] hydrogen shift)
→ [CH2-][S+](O)CSCCl: activation energy 50.8 ± 0.5 kcal/mol, ΔE +29.1 ± 0.5 kcal/mol  ([1,3] hydrogen shift)
→ S=CCl.[CH2-][S+](C)O: activation energy 62.7 ± 0.5 kcal/mol, ΔE +48.0 ± 0.5 kcal/mol
→ CSCS(=O)CCl: activation energy 69.1 ± 0.5 kcal/mol, ΔE +3.8 ± 0.5 kcal/mol  ([1,3] shift of a group)
→ C[S+](C[S-])OCCl: activation energy 71.8 ± 0.5 kcal/mol, ΔE +39.0 ± 0.5 kcal/mol  ([1,4] shift of a group)
→ CS(=O)CCSCl: activation energy 81.8 ± 0.5 kcal/mol, ΔE +0.3 ± 0.5 kcal/mol

Start: COCSCCC#N
→ C=CC#N.COCS: activation energy 76.0 ± 0.6 kcal/mol, ΔE +24.3 ± 0.6 kcal/mol
→ C=O.CSCCC#N: activation energy 80.4 ± 0.6 kcal/mol, ΔE +10.9 ± 0.6 kcal/mol  (loss of formaldehyde)
→ COCSCC=C=N: activation energy 95.8 ± 0.6 kcal/mol, ΔE +27.4 ± 0.6 kcal/mol

Start: C#CCSCS(C)=O
→ C=C=C.CS(=O)C=S: activation energy 43.1 ± 0.6 kcal/mol, ΔE +24.5 ± 0.6 kcal/mol
→ C[S+]1CSC/C1=C/[O-]: activation energy 46.2 ± 0.6 kcal/mol, ΔE -19.1 ± 0.6 kcal/mol
→ C#CCS[CH-][S+](C)O: activation energy 48.2 ± 0.6 kcal/mol, ΔE +25.0 ± 0.6 kcal/mol  ([1,3] hydrogen shift)
→ C=C=CO[S+](C)C[S-]: activation energy 49.6 ± 0.6 kcal/mol, ΔE +40.5 ± 0.6 kcal/mol  ([3,4] sigmatropic shift)
→ [CH-]=C=CSC[S+](C)O: activation energy 50.5 ± 0.7 kcal/mol, ΔE +43.5 ± 0.6 kcal/mol  ([1,5] hydrogen shift)
→ C=C=CSCS(C)=O: activation energy 55.6 ± 0.6 kcal/mol, ΔE -1.4 ± 0.6 kcal/mol
→ CS[C@@H]1SC[C@@H]1C=O: activation energy 76.7 ± 0.6 kcal/mol, ΔE -38.6 ± 0.6 kcal/mol
→ C#CCSO[S+]([CH2-])C: activation energy 78.5 ± 0.6 kcal/mol, ΔE +39.1 ± 0.6 kcal/mol  ([1,3] shift of a group)

Start: CC(=O)CCSCC1CC1
→ C=CC(C)=O.SCC1CC1: activation energy 60.4 ± 0.7 kcal/mol, ΔE +22.7 ± 0.7 kcal/mol
→ C/C(O)=C\CSCC1CC1: activation energy 69.1 ± 0.7 kcal/mol, ΔE +10.6 ± 0.7 kcal/mol  ([1,3] hydrogen shift)
→ C=CCCSCCC(C)=O: activation energy 70.9 ± 2.1 kcal/mol, ΔE -4.5 ± 0.7 kcal/mol
→ CC/C=C/SCCC(C)=O: activation energy 75.3 ± 2.1 kcal/mol, ΔE -7.6 ± 0.7 kcal/mol
→ C[C@@]1(O)CCS[C@@H]1C1CC1: activation energy 82.7 ± 0.7 kcal/mol, ΔE -7.5 ± 0.7 kcal/mol
→ C=C=O.CCSCC1CC1: activation energy 87.3 ± 0.7 kcal/mol, ΔE +29.0 ± 0.7 kcal/mol  (loss of ketene)

Start: NCSCC(F)F
→ C=N.FC(F)CS: activation energy 48.3 ± 0.5 kcal/mol, ΔE +22.0 ± 0.5 kcal/mol
→ CN.FC(F)C=S: activation energy 61.0 ± 0.5 kcal/mol, ΔE +29.3 ± 0.5 kcal/mol  (loss of methylamine)
→ F.NCS/C=C\F: activation energy 69.0 ± 0.5 kcal/mol, ΔE +20.7 ± 0.5 kcal/mol  (loss of hydrogen fluoride)
→ F.NCS/C=C/F: activation energy 71.1 ± 0.5 kcal/mol, ΔE +20.6 ± 0.5 kcal/mol  (loss of hydrogen fluoride)
→ NCSC(F)CF: activation energy 78.0 ± 0.5 kcal/mol, ΔE +9.5 ± 0.5 kcal/mol
→ C=C(F)F.NCS: activation energy 95.3 ± 0.6 kcal/mol, ΔE +27.4 ± 0.5 kcal/mol

Start: CSCc1ccco1
→ C=C1CC=CO1.C=S: activation energy 53.0 ± 0.6 kcal/mol, ΔE +42.9 ± 0.6 kcal/mol
→ C1=CC2(CSC2)OC1: activation energy 74.2 ± 0.6 kcal/mol, ΔE +15.5 ± 0.6 kcal/mol
→ CS/C=C\C=C/C=O: activation energy 82.9 ± 0.6 kcal/mol, ΔE +15.3 ± 0.6 kcal/mol
→ CS/C=C1/C=CCO1: activation energy 89.2 ± 0.6 kcal/mol, ΔE +13.6 ± 0.6 kcal/mol  ([1,5] hydrogen shift)
→ C=C=CC(=O)CSC: activation energy 92.5 ± 0.6 kcal/mol, ΔE +25.0 ± 0.6 kcal/mol

Start: CC(=O)CCSCCF
→ C=CC(C)=O.FCCS: activation energy 62.0 ± 0.6 kcal/mol, ΔE +21.9 ± 0.6 kcal/mol
→ C=C(O)CCSCCF: activation energy 70.2 ± 0.6 kcal/mol, ΔE +11.6 ± 0.6 kcal/mol  ([1,3] hydrogen shift)
→ C/C(O)=C/CSCCF: activation energy 71.7 ± 0.6 kcal/mol, ΔE +7.7 ± 0.6 kcal/mol  ([1,3] hydrogen shift)
→ CCSC(CF)C(C)=O: activation energy 91.2 ± 0.6 kcal/mol, ΔE -1.0 ± 0.6 kcal/mol

Start: C=C(C)CSCc1ccc(N)cc1
→ C=C(C)C.Nc1ccc(C=S)cc1: activation energy 40.3 ± 0.9 kcal/mol, ΔE +14.7 ± 0.9 kcal/mol
→ C=C(C)CSCC1=CCC(=N)C=C1: activation energy 81.8 ± 0.9 kcal/mol, ΔE +27.1 ± 0.9 kcal/mol  (hydrogen shift)